Lowest calculated barriers found (gas phase, no zero-point energy; machine-learned potential, ±0.7 kcal/mol)

C/C=C(C)\C(=C\C)CC=S
- C=CC1(C)SCC/C1=C\C: energy change -15.2 kcal/mol   barrier 30.2 kcal/mol
- C=CC(=C\CS)/C(C)=C\C: energy change +0.3 kcal/mol   barrier 48.2 kcal/mol
- CC1=C2C[C@@H](S[C@@H]1C)[C@@H]2C: energy change +28.1 kcal/mol   barrier 52.7 kcal/mol
- C\C=C(C)/C(/C=C/S)=C/C: energy change -3.2 kcal/mol   barrier 56.1 kcal/mol  ([1,3] hydrogen shift)